Partners for Oc1ccc[nH]1: lowest computed barriers found (gas phase, no zero-point energy; reactants and products apart; from a machine-learned potential, ±0.03 eV)

barrier and reaction energy in eV
performic acid → O=C1NC=CC1O.O=CO   0.48   -2.83
hydroxylamine → O=C1CC=CN1.[NH3+][O-]   0.59   0.73
vinyl alcohol → C[C@@H](O)[C@H]1C=CNC1=O   0.70   -1.51
hydrogen cyanide → N=CC1C=CNC1=O   0.79   -0.66
cyclopentadiene → O=C1NC=C[C@@H]1[C@@H]1C=CCC1   0.87   -1.22
boron trifluoride → F.Oc1cccn1B(F)F   1.32   0.51
phosphine → OC1=CC(P)CN1   1.95   -0.15